Lowest calculated barriers found (gas phase, electronic energies; reactants and products apart; closed-shell steps only)

# CCC(/C=N/C)CC(C)=N
→ C=C(N)CC(/C=N/C)CC: barrier 3.02 ± 0.03 eV, energy change 0.26 ± 0.03 eV
→ CC/C(=C\NC)CC(C)=N: barrier 3.06 ± 0.03 eV, energy change 0.23 ± 0.03 eV
→ CC[C@@H]1CC(C)=N[C@@H]1NC: barrier 3.29 ± 0.03 eV, energy change -0.44 ± 0.03 eV
→ C.CCC(/C=N/C)CC#N: barrier 4.39 ± 0.03 eV, energy change 0.18 ± 0.03 eV


# CCO/C(O)=C/Br
→ C=C.O=C(O)CBr: barrier 1.75 ± 0.02 eV, energy change -0.18 ± 0.02 eV
→ CCO.O=C=CBr: barrier 2.07 ± 0.02 eV, energy change 0.97 ± 0.02 eV


# C/C=C(C)\N=C\P
→ C=C/C(C)=N\CP: barrier 1.65 ± 0.02 eV, energy change 0.16 ± 0.02 eV
→ CC1=N[C@@H](P)[C@H]1C: barrier 1.74 ± 0.02 eV, energy change 0.10 ± 0.02 eV
→ C/C=C(/C)NC=P: barrier 1.88 ± 0.02 eV, energy change -0.15 ± 0.02 eV
→ C=C[C-](C)/[NH+]=C/P: barrier 2.00 ± 0.02 eV, energy change 0.89 ± 0.02 eV
→ CC1C/C1=N\CP: barrier 3.13 ± 0.09 eV, energy change 0.95 ± 0.02 eV
→ CC/C(C)=N/C=P: barrier 3.19 ± 0.02 eV, energy change -0.17 ± 0.02 eV
→ CC1=NC(P)CC1: barrier 3.27 ± 0.02 eV, energy change -0.86 ± 0.02 eV


# CCNPN.FC(S)C(=S)Cl
→ CCNP(N)S[C@@H](Cl)[C@@H](F)S: barrier 0.67 ± 0.03 eV, energy change -1.55 ± 0.03 eV